Lowest calculated barriers found (gas phase, electronic energies; products apart; ±0.4 kcal/mol)

Start: C=C=NC(O)S
→ CC#N.OC=S: activation energy 21.2 kcal/mol, ΔE = -21.5 kcal/mol
→ CC#N.O=CS: activation energy 23.6 kcal/mol, ΔE = -22.5 kcal/mol
→ C=C=N.OC=S: activation energy 36.0 kcal/mol, ΔE = +6.3 kcal/mol
→ C=C=N.O=CS: activation energy 44.9 kcal/mol, ΔE = +5.4 kcal/mol
→ C=C(O)/N=C/S: activation energy 51.1 kcal/mol, ΔE = -15.5 kcal/mol

Start: CCCN/C(=C/Cl)SC
→ C=CC.CSC(=N)CCl: activation energy 51.9 kcal/mol, ΔE = +9.7 kcal/mol
→ CCC[N-]/C(=C/Cl)[SH+]C: activation energy 57.4 kcal/mol, ΔE = +53.8 kcal/mol